Addition, calculated barrier (gas phase, no zero-point energy; relative to separate molecules; closed-shell steps only)

(barrier; eV)
CC(C)(C)C=O.P → CC(C)(C)COP: 2.65 ± 0.02
COC=O.c1ccoc1 → COC(=O)C1C=CCO1: 2.19 ± 0.02
NO.OB(O)c1ccco1 → ON[C@@H]1C=C[C@@H](B(O)O)O1: 2.31 ± 0.03
O=Cc1cccs1.c1c[nH]cn1 → O=C[C@@]1([C@H]2C=NC=N2)CC=CS1: 2.43 ± 0.04
B.CC(C)c1ccco1 → BC1CC=C(C(C)C)O1: -0.04 ± 0.03
F.c1ccc(Oc2ccco2)cc1 → F[C@H]1C=C[C@H](Oc2ccco2)C=C1: 3.21 ± 0.05
COC(=O)c1ccco1.[SiH4] → CO/C(O[SiH3])=C1\CC=CO1: 2.94 ± 0.03
Oc1ccccc1.[SiH3]c1ccco1 → O=C1C=CC=C[C@@H]1[C@@H]1C=CO[C@H]1[SiH3]: 1.74 ± 0.04
C#[N+][O-].O=CF → [O-][N+]#CC(O)F: 2.43 ± 0.02
FC(F)c1ccco1.S → FC(F)[C@@H]1C=C[C@@H](S)O1: 1.71 ± 0.03
COCC=O.c1ccncc1 → CO[C@@H](C=O)[C@@H]1C=CCC=N1: 2.59 ± 0.09
C=CO.c1coc(C2CC2)c1 → O=CC[C@@H]1C=CO[C@H]1C1CC1: 1.77 ± 0.02
O=Cc1ccncc1.[SiH4] → [SiH3]OCc1ccncc1: 1.58 ± 0.03
CBC.c1coc(-c2cccs2)c1 → CB(C)C1(c2cccs2)C=CCO1: 1.38 ± 0.04
C=CO.O=Cc1ccncc1 → O=CCC(O)c1ccncc1: 0.60 ± 0.03